Calculated reactions, lowest barriers found (electronic energies, gas phase; relative to separate molecules; ±0.5 kcal/mol)

reactant: NO.S=C=NCBr
product: NO/C(S)=N/CBr
barrier: 31.1 kcal/mol
reaction energy: -7.5 kcal/mol


reactant: CC1(F)CBC1
product: C=C(C)CBF
barrier: 14.6 kcal/mol
reaction energy: -45.0 kcal/mol

reactant: CC1(F)CBC1
product: B=CC(C)(C)F
barrier: 53.6 kcal/mol
reaction energy: 19.5 kcal/mol


reactant: COCN=C=S.O
product: COC/N=C(\O)S
barrier: 46.3 kcal/mol
reaction energy: -4.3 kcal/mol